Calculated reaction path (gas phase, electronic energies; machine-learned potential, ±0.09 eV)

CC/C(S)=C(/N=O)OC1N[SiH2]1 → C1=N[SiH2]1.CCC(S)C(=O)N=O

Reactant (Å):
C -0.91 -0.85 -1.91
C -1.71 -1.12 -0.63
C -0.78 -1.47 0.50
S -0.64 -3.15 0.82
C -0.10 -0.48 1.15
N 0.86 -0.57 2.14
O 1.19 -1.70 2.55
O -0.42 0.81 0.80
C 0.65 1.74 0.87
N 1.76 1.44 -0.04
Si 0.99 2.90 -0.51
H -0.36 -1.75 -2.21
H -0.19 -0.05 -1.76
H -1.58 -0.57 -2.72
H -2.28 -0.23 -0.36
H -2.40 -1.94 -0.79
H 0.32 -2.98 1.77
H 0.92 1.98 1.89
H 2.66 1.23 0.35
H 0.27 2.86 -1.79
H 1.58 4.21 -0.22

Transition state (Å), 1.59 eV above it:
C -1.02 -1.99 -1.73
C -0.87 -0.50 -1.43
C -0.91 -0.22 0.06
S -2.58 -0.15 0.68
C 0.21 -0.63 0.83
N -0.04 -0.66 2.32
O 0.90 -1.10 2.93
O 1.36 -0.74 0.40
C 1.72 1.53 -0.45
N 0.53 1.95 -0.10
Si 1.75 2.33 1.14
H -1.02 -2.16 -2.81
H -1.95 -2.37 -1.32
H -0.19 -2.54 -1.29
H 0.08 -0.14 -1.83
H -1.66 0.07 -1.91
H -2.28 -0.19 1.98
H 2.03 1.01 -1.34
H -0.37 1.13 -0.03
H 1.74 1.55 2.38
H 2.09 3.75 1.29

Product (Å), at 0.29 eV:
C -1.27 -1.10 -2.41
C -1.15 0.12 -1.50
C -1.27 -0.17 -0.01
S -2.79 -1.13 0.35
C -0.13 -0.97 0.54
N -0.22 -1.04 2.09
O 0.69 -1.67 2.54
O 0.74 -1.53 -0.04
C 2.51 0.72 0.86
N 1.35 1.23 1.12
Si 2.68 2.38 1.46
H -1.18 -0.80 -3.45
H -2.24 -1.59 -2.29
H -0.49 -1.82 -2.19
H -0.18 0.60 -1.65
H -1.91 0.85 -1.76
H -2.84 -0.81 1.64
H 2.73 -0.28 0.49
H -1.33 0.75 0.56
H 3.00 2.66 2.86
H 2.84 3.53 0.56

Changing bonds at start, saddle and product (Å; atoms numbered as listed): O8-C9 1.42, 2.45, 3.00; N10-H19 1.01, 1.21, 2.78; C3-H19 4.38, 1.46, 1.09